Calculated relative energies of isomers, kcal/mol (gas phase, electronic energies; best shapes found; from a machine-learned potential, ±0.7 kcal/mol)

isomer,energy
C=NC1=NNCCCC1,0
C=CCC/C(N=C)=N\N,15
NN1C2=NCCC1CC2,19

isomer,energy
C[C@H]1C[C@H](S)C(C)(C)N1N,0
CCN(N)C(C)(C)C(C)=S,19
C=C(S)C(C)(C)N(N)CC,22

isomer,energy
C=C(/C=C\C=O)C(C)C,0
CC(C)C1=CC(C=O)C1,6
CC(C)C1=C/C(=C/O)C1,15

isomer,energy
CCO[C@H]1PCO[C@]1(C)O,0
CCOC(PCO)C(C)=O,6
CCO/C(PCO)=C(\C)O,13
C=C(O)C(OCC)PCO,17